Lowest calculated barriers found (electronic energies, gas phase; reactants and products apart; closed-shell steps only)

product, barrier, reaction energy (kJ/mol)

**CN.CS(=O)c1ccccc1**
CNc1ccccc1.CSO	151 ± 3	-19 ± 3
CNC1C=C[CH-]C=C1[S+](C)O	161 ± 3	141 ± 3
CNC1(S(C)=O)C=CC=CC1	264 ± 3	53 ± 4
C[S+](O)C1=C[CH-]C=CC1CN	319 ± 3	108 ± 3
C[S+](OCN)C1=C[CH-]C=CC1	327 ± 9	152 ± 3

---

**NCC(O)C=C=S**
C#CS.NCC=O	188 ± 2	131 ± 2
C=C=S.NCC=O	269 ± 2	65 ± 2
NCC(=S)/C=C/O	281 ± 2	-38 ± 2
NCC1CC(=S)O1	320 ± 2	-43 ± 2
CN.O=CC=C=S	393 ± 2	53 ± 2

---

**FC(F)c1ccc(C(F)(F)F)cc1**
FC(F)=C1C=CC(C(F)(F)F)C=C1	416 ± 4	122 ± 4
FC(F)=C1C=CC(F)(C(F)F)C=C1	428 ± 4	175 ± 4
FC=C1C=CC(F)(C(F)(F)F)C=C1	432 ± 4	139 ± 4

---

**C=NC(=O)Cc1cccs1**
C=C1SC=CC1CN=C=O	124 ± 3	13 ± 3
C/N=C1/OC1c1cccs1	266 ± 3	127 ± 3
C=[NH+]/C([O-])=C/c1cccs1	267 ± 3	83 ± 3
C=N/C(O)=C\c1cccs1	268 ± 3	44 ± 3
C#N.O=CCc1cccs1	324 ± 3	56 ± 3

---

**CCc1cccc(OC(F)(F)F)c1**
CCC1=C=C(OC(F)(F)F)CC=C1	446 ± 4	302 ± 4
CCC1=C=CC=C(OC(F)(F)F)C1	464 ± 4	314 ± 4

---

**CC(=O)/N=C/C(N)=O**
CC(=O)/N=C/C(=N)O	207 ± 2	53 ± 2
CC(=O)N=C=C(N)O	266 ± 2	181 ± 2
C=C(O)/N=C/C(N)=O	298 ± 2	55 ± 2

---

**CC(C)(S)/C=C(/S)C1(O)CC1**
CC(C)=CC(=S)C1(O)CC1.S	189 ± 3	36 ± 3
CC(C)(S)CC(=S)C1(O)CC1	230 ± 3	-40 ± 3
CC(C)(S)CC1(S)CCC1=O	240 ± 3	-89 ± 3

---

**C#N.FC(F)(F)c1ccccc1**
FC(F)(F)C1=C[C@H]2C=C[C@@H]1C=N2	187 ± 4	94 ± 4
FC(F)(F)[C@@]12C=C[C@@H](C=C1)N=C2	188 ± 4	96 ± 4
FC(F)(F)[C@@]12C=C[C@@H](C=C1)C=N2	193 ± 4	94 ± 4
N#CC1C=CCC=C1C(F)(F)F	236 ± 4	37 ± 4
N#CC1C=CCC(C(F)(F)F)=C1	236 ± 4	30 ± 4
[C-]#[N+]C1C=CC(C(F)(F)F)=CC1	340 ± 4	117 ± 4
F/C=N\C1C=CC=CC1=C(F)F	341 ± 4	156 ± 4
[C-]#[N+][C@H]1C=CC=C[C@@H]1C(F)(F)F	345 ± 4	123 ± 4
N=CC1C=CC=C=C1C(F)(F)F	429 ± 4	286 ± 4
N=CC1C=C=CC=C1C(F)(F)F	430 ± 4	291 ± 4
N=CC1C=C=C(C(F)(F)F)C=C1	432 ± 4	288 ± 4